Isomers by computed energy, kJ/mol (gas phase, electronic energies; best shapes found; ±3 kJ/mol)

isomer,energy
CC1(F)O[SiH2]COP1O,0
CC(F)(O[SiH2]CO)P=O,149
OC[SiH2]OC1(F)CP1O,175